Computed reactions, easiest found (electronic energies, gas phase; closed-shell steps only; ±0.8 kcal/mol)

Start: CC=C=C1SCNN(C)C1=O

| product | barrier (kcal/mol) | reaction energy (kcal/mol) | kind |
|---|---|---|---|
| C=NN(C)C(=O)C(=S)/C=C\C | 48 | -5 |  |
| C=NN(C)C(=O)C(=S)/C=C/C | 48 | -8 |  |
| C=NN(C)C(=O)C(S)=C=CC | 50 | +10 |  |
| CC=C=C(SC=N)/C(O)=N/C | 70 | -2 |  |
| C=NC(=O)C(=C=CC)SCN | 79 | -2 |  |